Computed reactant, transition state and product (gas phase, electronic energies; ±3 kJ/mol)

CBC(C)(C)C(C)=C=O → CBOC1=C(C)C1(C)C

Reactant (Å):
C 1.84 0.22 -1.89
B 0.58 0.82 -1.21
C 0.04 0.35 0.21
C -0.53 1.55 0.98
C 1.13 -0.32 1.06
C -1.08 -0.66 -0.05
C -1.83 -1.30 1.10
C -1.42 -1.00 -1.27
O -1.72 -1.30 -2.36
H 2.03 -0.82 -1.63
H 1.86 0.35 -2.97
H 2.69 0.79 -1.49
H -0.03 1.70 -1.75
H 0.25 2.30 1.14
H -1.34 2.02 0.42
H -0.90 1.25 1.96
H 1.54 -1.21 0.58
H 0.75 -0.60 2.04
H 1.96 0.38 1.23
H -2.33 -0.54 1.71
H -1.16 -1.87 1.74
H -2.60 -1.98 0.73

Transition state (Å), 97 kJ/mol above it:
C 1.73 0.10 -1.96
B 0.29 0.57 -1.51
C -0.08 0.26 0.27
C -0.54 1.59 0.83
C 1.17 -0.28 0.94
C -1.22 -0.79 0.28
C -1.98 -1.47 1.36
C -1.02 -0.64 -0.97
O -0.82 -0.46 -2.19
H 1.92 -0.96 -1.76
H 1.83 0.25 -3.04
H 2.51 0.68 -1.48
H -0.09 1.67 -1.74
H 0.24 2.35 0.70
H -1.44 1.94 0.33
H -0.74 1.50 1.90
H 1.48 -1.24 0.51
H 0.97 -0.43 2.01
H 2.00 0.42 0.85
H -2.50 -0.74 1.98
H -1.31 -2.04 2.00
H -2.71 -2.15 0.93

Product (Å), at -5 kJ/mol:
C 1.55 0.31 -3.45
B 1.04 0.40 -1.98
C -0.20 0.24 1.03
C -0.84 1.60 1.22
C 1.02 0.03 1.91
C -1.08 -0.97 0.64
C -2.07 -1.92 1.17
C -0.31 -0.47 -0.27
O 0.14 -0.53 -1.54
H 1.19 -0.57 -3.98
H 1.25 1.20 -4.00
H 2.64 0.31 -3.47
H 1.39 1.25 -1.22
H -0.15 2.40 0.97
H -1.73 1.70 0.59
H -1.15 1.74 2.26
H 1.46 -0.95 1.73
H 0.75 0.09 2.97
H 1.78 0.79 1.72
H -2.95 -1.39 1.53
H -1.66 -2.48 2.01
H -2.38 -2.62 0.40

Bond lengths, start to saddle to product (Å; atoms in order): B2-C3 1.58, 1.84, 3.26; B2-O9 3.33, 1.66, 1.37; C3-C8 2.48, 1.80, 1.48


C/C=C(\C=O)C([SiH3])CC → CC[C@H]1[SiH2][C@@]1(C=O)CC

Reactant (Å):
C 0.55 -3.11 -0.61
C 0.26 -1.74 -0.09
C 0.06 -0.59 -0.78
C 0.10 -0.58 -2.25
O -0.09 0.42 -2.91
C -0.20 0.74 -0.12
Si 1.42 1.71 -0.11
C -0.82 0.64 1.27
C -1.30 1.99 1.80
H 1.48 -3.47 -0.18
H 0.63 -3.17 -1.69
H -0.24 -3.80 -0.29
H 0.21 -1.68 0.99
H 0.29 -1.54 -2.76
H -0.88 1.29 -0.78
H 1.20 3.16 0.08
H 2.23 1.21 1.03
H 2.17 1.50 -1.36
H -1.66 -0.06 1.23
H -0.10 0.22 1.98
H -1.78 1.88 2.77
H -0.48 2.69 1.91
H -2.03 2.43 1.11

Transition state (Å), 210 kJ/mol above it:
C 1.43 -2.57 -0.53
C 0.71 -1.38 0.05
C -0.17 -0.56 -0.73
C -0.36 -0.73 -2.16
O -1.04 0.02 -2.85
C -0.49 0.73 -0.10
Si 1.36 1.29 -0.10
C -1.14 0.72 1.28
C -1.48 2.13 1.76
H 2.20 -2.92 0.16
H 1.92 -2.33 -1.47
H 0.74 -3.40 -0.71
H 0.37 -1.54 1.07
H 0.10 -1.63 -2.60
H -1.05 1.36 -0.80
H 1.65 2.76 0.04
H 1.56 -0.46 0.42
H 1.97 0.84 -1.37
H -2.05 0.12 1.23
H -0.49 0.24 2.01
H -1.95 2.11 2.74
H -0.59 2.75 1.82
H -2.17 2.61 1.06

Product (Å), at 33 kJ/mol:
C 1.43 -2.37 -0.90
C 0.36 -1.62 -0.12
C -0.06 -0.31 -0.78
C -0.81 -0.45 -2.05
O -1.48 0.43 -2.56
C -0.52 0.91 0.07
Si 1.08 1.18 -0.79
C -0.63 0.78 1.58
C -0.92 2.13 2.22
H 1.68 -3.31 -0.40
H 2.33 -1.77 -0.99
H 1.10 -2.62 -1.91
H -0.52 -2.25 0.01
H -0.72 -1.43 -2.54
H -1.37 1.39 -0.40
H 1.18 1.98 -2.01
H 0.73 -1.41 0.88
H 2.32 1.03 -0.01
H -1.43 0.07 1.82
H 0.28 0.37 2.00
H -1.03 2.03 3.30
H -0.11 2.83 2.02
H -1.84 2.56 1.83

Changing bonds at start, saddle and product (Å; atoms numbered as listed): Si7-H17 1.48, 1.83, 3.10; C2-H17 3.72, 1.31, 1.09; C3-Si7 2.76, 2.48, 1.88